Calculated barriers (electronic energies, gas phase; closed-shell steps only)

# NC1=C(O)CCC(=O)C1=O
  N=C1C(=O)C(=O)CCC1O   Ea = 273 ± 3 kJ/mol
  [H][H].[NH2+]=C1C(=O)C(=O)CC=C1[O-]   Ea = 334 ± 3 kJ/mol  (loss of hydrogen)
  N=C1C(=O)[C@@]2(O)CC[C@@]12O   Ea = 354 ± 3 kJ/mol
  [NH3+]C1=C([O-])C(=O)CC=C1O   Ea = 373 ± 3 kJ/mol
  CCC(=O)C(=O)C(N)=C=O   Ea = 395 ± 3 kJ/mol
# FCSC1CCCO1
  C1=COCC1.FCS   Ea = 230 ± 2 kJ/mol
  FCOCCCC=S   Ea = 314 ± 2 kJ/mol
  C=CCC(O)SCF   Ea = 363 ± 2 kJ/mol
  OCC/C=C\SCF   Ea = 374 ± 2 kJ/mol
# C=C/C(N)=C/CBr
  NC1=CCC1CBr   Ea = 177 ± 2 kJ/mol  (ring closure (ring of 4))
  C[C@@H]1C(=N)[C@@H]1CBr   Ea = 295 ± 9 kJ/mol
  C/C=C(N)\C=C\Br   Ea = 306 ± 2 kJ/mol  ([1,5] hydrogen shift)
# N/C=N/C(=C\O)C(N)ON
  NC/N=C(\C=O)C(N)ON   Ea = 189 ± 3 kJ/mol  ([1,5] hydrogen shift)
  N[C@@H]1N=C(CO)[C@H](N)ON1   Ea = 300 ± 3 kJ/mol